Calculated reaction energies (gas phase, no zero-point energy; reactants and products apart; closed-shell steps only; ±0.7 kcal/mol)

reactant: CCC[BH:1]OC.C[C@@]12C[C@@H:2]1[S:3]N2
product: CCC[B:1](OC)[S:3]NC1(C)C[CH2:2]1
bonds: broken B1–H4, C2–S3; formed B1–S3, H4–C2
reaction energy: -52.8 kcal/mol


reactant: NC=[C:2]=C(F)C(F)=[CH2:1]
product: N/C=[C:2]1/C(F)=C(F)[CH2:1]1
bonds: formed C1–C2
reaction energy: -3.2 kcal/mol

reactant: N[CH:2]=C=C(F)C(F)=[CH2:1]
product: N[C:2]#C/C(F)=C(/F)[CH3:1]
bonds: broken C2–H3; formed C1–H3
reaction energy: 1.0 kcal/mol

reactant: C=C(F)C(F)=[C:1]=C[NH2:2]
product: C=C(F)/C(F)=[CH:1]\C=[NH:2]
bonds: broken N2–H3; formed C1–H3
reaction energy: -17.6 kcal/mol

reactant: FC([C:2](F)=[CH2:1])=[C:3]=C[NH2:4]
product: FC1=[C:3](C=[NH:4])[C:2]1(F)[CH3:1]
bonds: broken N4–H5; formed C1–H5, C2–C3
reaction energy: 14.6 kcal/mol


reactant: OB(O)/[CH:1]=C/[NH:2][CH:3]([SiH3])C=[CH2:4]
product: OB(O)[CH:1](C=[NH:2])[CH2:4]/C=[CH:3]\[SiH3]
bonds: broken N2–C3; formed C1–C4
reaction energy: -4.2 kcal/mol

reactant: C=[CH:4][CH:3]([SiH3])[NH:2]/C=[CH:1]/B(O)O
product: C=[C:4]=[CH:3][SiH3].OB(O)[CH2:1]C=[NH:2]
bonds: broken N2–C3, C4–H5; formed C1–H5
reaction energy: 21.2 kcal/mol

reactant: OB(O)/C=C/[NH:1][CH:2]([CH:3]=[CH2:4])[SiH3:5]
product: OB(O)/C=C/[N:1]=[CH:2]\[CH:3]([CH3:4])[SiH3:5]
bonds: broken N1–H6, C2–Si5; formed C3–Si5, C4–H6
reaction energy: -4.2 kcal/mol


reactant: CC(=O)CC1=CC(OC(C)=O)=[NH+:2]C1=[O:1]
product: CC(=O)CC1=C/C(=[O+]/C(C)=O)[N:2]=C1[OH:1]
bonds: broken N2–H3; formed O1–H3
reaction energy: 18.9 kcal/mol

reactant: CC(=O)OC1=[NH+:2]C(=[O:1])C([CH2:4][C:5](C)=O)=[CH:3]1
product: CC(=O)/[O+]=C1\[N:2]=C([O:1][C:5](C)=O)C(=[CH2:4])[CH2:3]1
bonds: broken N2–H6, C4–C5; formed O1–C5, C3–H6
reaction energy: 11.6 kcal/mol